[1,4] hydrogen shift, calculated barrier (electronic energies, gas phase; closed-shell steps only; ±0.6 kcal/mol)

(barrier; kcal/mol)
- CC(C)=CN(C)C[Si-]=[SH+] → CC(C)=C[NH+](C)C[Si-]=S: 2.7
- CC1=CNC(S)C1 → C[C@@H]1C=[NH+][C@@H]([S-])C1: 32.1
- C#CC(=S)/N=C/NC → C#C/C(S)=N/[C]NC: 37.4
- NC1N=C=C(O)CS1 → NC1=N[C]C(O)CS1: 38.7
- CSCN(C)C#CCl → CS/C=[N+](C)/[C-]=C/Cl: 51.5
- C=CC1=[NH+]C[BH-]1SC → C=CC1=NC[BH-]1[SH+]C: 52.9
- CC1=NC(=O)C1=S → C=C1N=C([O-])C1=[SH+]: 57.4
- N=C1CCC2NN12 → NC1=[N+]2[N-]C2CC1: 60.6
- CCC(O)C(=C=NO)CO → CC[C@@H](O)[C@H](C#[N+][O-])CO: 62.4
- COCC#CN(N)C(C)Br → COC/C=[C-]/[N+](=N)C(C)Br: 65.4
- C=C1CCOP1C → C=P1=C(C)CCO1: 72.8
- CC1=CNNC1CS → C=C1[CH-]N[NH2+]C1CS: 109.4